Isomers by computed energy, kJ/mol (electronic energies, gas phase; best shapes found; from a machine-learned potential)

isomer,energy
C=NC(S)CF,0
FC/C=N/CS,1 ± 2
F/C=C/NCS,17 ± 2
FC1CN1CS,56 ± 2
FCCN1CS1,59 ± 2
FC/C=[NH+]/C[S-],104 ± 2

isomer,energy
CC(=P)C=O,0
CC(P)=C=O,4 ± 1
C=C(P)C=O,16 ± 1
CC1=[PH]=C1O,102 ± 2
CC(=O)C#[PH2],208 ± 2

isomer,energy
BrC/N=C\c1cccs1,0
Br/C=N\C=C1/CC=CS1,45 ± 3
C=N/C=C1/SC=CC1Br,65 ± 3
Br/C=N/[C@H]1[C@@H]2C=CS[C@@H]21,103 ± 3
BrCN=C=C1C=CCS1,104 ± 3
Br[C@H]1N=C[C@]12C=CCS2,107 ± 3
BrCN[C]c1cccs1,136 ± 3

isomer,energy
C=C/C(O)=C\C=O,0
OC1C=COC=C1,1 ± 1
OC1=CCOC=C1,6 ± 1
C=CO/C=C\C=O,63 ± 1
C1=C[C@H]2O[C@H]2CO1,82 ± 2
OC1C=C[CH-][O+]=C1,138 ± 1